Computed reactions, easiest found (gas phase, electronic energies; products apart; closed-shell steps only; from a machine-learned potential, ±3 kJ/mol)

reaction, barrier, reaction energy (kJ/mol)
CC[C@@](C)(CN)[C@H](C)OC -> C=CC(C)(CC)CN.CO | 279 | +73
CC[C@@](C)(CN)[C@H](C)OC -> C=N.CC[C@H](C)[C@H](C)OC | 432 | +89
CC[C@@](C)(CN)[C@H](C)OC -> C/C=C(\C)CN.CCOC | 479 | +91